[1,3] hydrogen shift, calculated barrier and reaction energy (gas phase, electronic energies; closed-shell steps only; from a machine-learned potential, ±0.6 kcal/mol)

barrier, reaction energy in kcal/mol
O=C(S)COC(F)(F)F → OC(=S)COC(F)(F)F: 33, 3
CS(=O)CC(=O)S → C[S+](O)/C=C(\[O-])S: 44, 14
CC[SiH2]C1CN1C → CC[SiH-]C1C[NH+]1C: 55, 46
CCC(C)S(C)(=O)=O → C=S(=O)(O)C(C)CC: 62, 46
C[C@H]([C@@H](F)Cl)N(C)N → C[C-](C(F)Cl)N(C)[NH3+]: 69, 67
CCOC(=O)C(Cl)CC → CCO/C(O)=C(\Cl)CC: 74, 27